Lowest calculated barriers found (gas phase, electronic energies; relative to separate molecules; closed-shell steps only; from a machine-learned potential, ±3 kJ/mol)

Reactant: C=CC(=C)C.O=C=NCCCl
Product: C=C(C)CCC(=O)/N=C/CCl
Reaction energy: -39 kJ/mol
Barrier: 159 kJ/mol

Reactant: C=CC(=C)C.O=C=NCCCl
Product: C=CC(=C)CN(C=O)CCCl
Reaction energy: -39 kJ/mol
Barrier: 255 kJ/mol

Reactant: C=CC(=C)C.O=C=NC[SiH3]
Product: C=C(C)CCC(=O)/N=C\[SiH3]
Reaction energy: -37 kJ/mol
Barrier: 151 kJ/mol

Reactant: C=CC(=C)C.O=C=NC[SiH3]
Product: C=C(C)C(C)C(=O)/N=C\[SiH3]
Reaction energy: -33 kJ/mol
Barrier: 159 kJ/mol

Reactant: C=CC(=C)C.O=C=NC[SiH3]
Product: C=CC(=C)CN(C=O)C[SiH3]
Reaction energy: -34 kJ/mol
Barrier: 247 kJ/mol

Reactant: C=CC(=C)C.O=C=NC[SiH3]
Product: C=C=C(C)CN(C=O)C[SiH3]
Reaction energy: 17 kJ/mol
Barrier: 298 kJ/mol

Reactant: C=CC(=C)C.O=C=NC[SiH3]
Product: C=C(C)[C@@H](C)[C@@H]([SiH3])N=C=O
Reaction energy: -89 kJ/mol
Barrier: 325 kJ/mol

Reactant: C=CC(=C)C.CS(=O)CN=C=O
Product: C/C=C(/C)CCS(=O)CN=C=O
Reaction energy: -89 kJ/mol
Barrier: 236 kJ/mol

Reactant: CC(=O)CN=C=O.CS
Product: CSC(=O)NCC(C)=O
Reaction energy: -94 kJ/mol
Barrier: 138 kJ/mol

Reactant: CC(=O)CN=C=O.CS
Product: CC(=O)CNC(=O)CS
Reaction energy: -82 kJ/mol
Barrier: 303 kJ/mol

Reactant: CC(=O)CN=C=O.CS
Product: CC(=O)C/N=C(/O)CS
Reaction energy: -14 kJ/mol
Barrier: 343 kJ/mol